Computed reactions, easiest found (gas phase, no zero-point energy; reactants and products apart; closed-shell steps only)

Start: CCC(C)C(=O)ON=S

| product | barrier (kJ/mol) | reaction energy (kJ/mol) |
|---|---|---|
| C=CC(C)C(=O)ONS | 170 ± 3 | +5 ± 3 |
| CCC(C)=C=O.O=NS | 179 ± 3 | +119 ± 3 |
| C/C=C/C.N=S.O=C=O | 206 ± 3 | -52 ± 9 |

Start: CC1N=CCC(=O)C1=C=CCl

| product | barrier (kJ/mol) | reaction energy (kJ/mol) |
|---|---|---|
| CC1N=CCC(O)=C1C#CCl | 186 ± 3 | +26 ± 3 |
| C=C/N=C\CC(=O)C#CCCl | 253 ± 3 | +106 ± 3 |
| C[C@H]1N2C=CC(=O)[C@]12/C=C/Cl | 290 ± 3 | -19 ± 3 |
| C.O=C1C=CN=CC1=C=CCl | 297 ± 3 | +53 ± 3 |

Start: CN(O)SC(=N)OCO

| product | barrier (kJ/mol) | reaction energy (kJ/mol) |
|---|---|---|
| CN=O.NC(=S)OCO | 105 ± 3 | +14 ± 3 |
| C=O.CN(O)SC(N)=O | 134 ± 3 | -6 ± 3 |

Start: BrC1CC12CC2.C=C(N)[SiH2]C

| product | barrier (kJ/mol) | reaction energy (kJ/mol) |
|---|---|---|
| C[SiH2][C@](C)(N)[C@H]1C[C@]12C[C@H]2Br | 296 ± 3 | -84 ± 3 |

Start: CN(O[SiH3])SCCN

| product | barrier (kJ/mol) | reaction energy (kJ/mol) |
|---|---|---|
| C/N=S(/CCN)O[SiH3] | 138 ± 2 | -43 ± 2 |
| CN([SiH2]O)SCCN | 179 ± 9 | -280 ± 2 |
| C[NH+]([SiH2][O-])SCCN | 204 ± 9 | -149 ± 2 |
| C[NH+](O[SiH2-])SCCN | 233 ± 2 | +221 ± 2 |

Start: C=C1OC(N)=C(C=O)C1(C)Cl

| product | barrier (kJ/mol) | reaction energy (kJ/mol) |
|---|---|---|
| C=C1OC(=N)/C(=C\O)C1(C)Cl | 36 ± 3 | +12 ± 3 |
| C=C(O)C(C)(Cl)C(=C=N)C=O | 313 ± 3 | +125 ± 3 |

Start: CC#CCBO

| product | barrier (kJ/mol) | reaction energy (kJ/mol) |
|---|---|---|
| C=C=C(C)BO | 105 ± 2 | +1 ± 2 |
| B=O.C=C=CC | 150 ± 2 | +78 ± 2 |
| C/C=C1/CB1O | 215 ± 2 | +63 ± 2 |
| C=C=C=CBO.[H][H] | 370 ± 2 | +189 ± 2 |

Start: C=C(Cl)[SiH](Cl)OC

| product | barrier (kJ/mol) | reaction energy (kJ/mol) |
|---|---|---|
| C=C(OC)[SiH](Cl)Cl | 236 ± 2 | +8 ± 2 |
| C=C[Si](Cl)(Cl)OC | 241 ± 2 | -163 ± 2 |
| C=C(Cl)[SiH]1CO1.Cl | 346 ± 2 | +298 ± 2 |
| C.C=C(Cl)[Si](=O)Cl | 364 ± 2 | +84 ± 2 |
| CO[Si]1(Cl)C=C1Cl.[H][H] | 377 ± 2 | +208 ± 2 |
| CO[Si@]1(Cl)C[C@H]1Cl | 383 ± 2 | +74 ± 2 |

Start: CCCC(O)(F)OCCCO

| product | barrier (kJ/mol) | reaction energy (kJ/mol) |
|---|---|---|
| CCCC(=O)OCCCO.F | 132 ± 3 | -22 ± 3 |
| CCCC(=O)F.OCCCO | 182 ± 3 | +24 ± 3 |
| CC/C=C(\O)OCCCO.F | 194 ± 3 | +105 ± 3 |
| C=CCOC(O)(F)CCC.O | 297 ± 3 | +60 ± 3 |
| C=CCO.CCCC(O)(O)F | 304 ± 3 | +70 ± 3 |
| CCC.O=C(F)OCCCO | 369 ± 3 | +12 ± 3 |

Start: C/C(CN)=C(/C=N)[SiH2]Br

| product | barrier (kJ/mol) | reaction energy (kJ/mol) |
|---|---|---|
| C/C(CN)=C(/C=[NH2+])[SiH-]Br | 168 ± 3 | +116 ± 3 |
| C=C(C)C(=C=N)[SiH2]Br.N | 275 ± 3 | +49 ± 3 |

Start: C=C(O)CCO.N=NC1=CCO1

| product | barrier (kJ/mol) | reaction energy (kJ/mol) |
|---|---|---|
| [NH-]/[NH+]=C1\OCC1CC(=O)CCO | 117 ± 4 | -91 ± 4 |

Start: CCO[C@H]1C[C@H]1COC

| product | barrier (kJ/mol) | reaction energy (kJ/mol) |
|---|---|---|
| C=C(COC)COCC | 297 ± 2 | -30 ± 2 |
| CCO/C=C(/C)COC | 303 ± 2 | -47 ± 2 |
| CCOC(C)/C=C/OC | 304 ± 2 | -49 ± 2 |
| CCO.COCC1C=C1 | 337 ± 2 | +175 ± 2 |